Isomers, calculated energies in kcal/mol (electronic energies, gas phase; best shapes found; ±0.5 kcal/mol)

CC1=CCCNC1F  0
CC1=CNCCC1F  1
CC1=C[NH2+]C[CH-]C1F  69

N#C[C@H]1SC[C@@H]1N  0
CSC(C#N)C=N  1
N#C[C@H]1S[C@@H]1CN  2
N=C=CC(N)C=S  27